[R]CC(=O)OC(C)CC=O: computed barriers for 5 substituents R (gas phase, electronic energies; products apart; closed-shell steps only; lowest routes found)

R = trifluoromethoxy: CC(CC=O)OC(=O)COC(F)(F)F → C/C=C\C=O.O=C(O)COC(F)(F)F

barrier, reaction energy (kJ/mol)
R = hydroxy, 181 ± 2, 52 ± 2
R = bromo, 265 ± 3, 58 ± 3
R = carboxy, 265 ± 2, 53 ± 2
R = H, 267 ± 2, 53 ± 2
R = trifluoromethoxy, 267 ± 4, 66 ± 4